Lowest calculated barriers found (electronic energies, gas phase; reactants and products apart; closed-shell steps only)

Start: C/C(O)=N/F.CC(=N)SCO

| product | reaction energy (kcal/mol) | barrier (kcal/mol) |
|---|---|---|
| C=C(O)N(F)C(C)(N)SCO | +13.5 ± 0.8 | 41.9 ± 0.8 |
| C=C(NC(C)(O)NF)SCO | +10.4 ± 0.8 | 45.2 ± 0.8 |
| C/C(=N\C(C)(O)NF)SCO | 0.0 ± 0.8 | 65.5 ± 0.8 |

Start: C=C=C(N)[C@@H](C)[C@@]1(O)NS1

| product | reaction energy (kcal/mol) | barrier (kcal/mol) |
|---|---|---|
| C=C=C(N)C(C)/C(O)=[NH+]/[S-] | -14.7 ± 0.7 | 20.2 ± 0.7 |
| C=CC(=[NH2+])C(C)C(=O)N[S-] | -9.6 ± 0.7 | 29.9 ± 0.7 |
| C=C=C(N)C(C)C(=O)[NH2+][S-] | -2.1 ± 0.7 | 40.9 ± 0.7 |
| C=C=C(N)/C(C)=C(/O)NS | -2.9 ± 0.7 | 44.8 ± 0.7 |
| C=CC1(O)NS1.CC#CN | +32.1 ± 0.7 | 66.5 ± 0.8 |

Start: C=CC#CP

| product | reaction energy (kcal/mol) | barrier (kcal/mol) |
|---|---|---|
| C=CC1=[PH]=C1 | +2.5 ± 0.3 | 48.5 ± 2.0 |

Start: CS/C=C(\C)Br.O=c1o[nH]cc1F

| product | reaction energy (kcal/mol) | barrier (kcal/mol) |
|---|---|---|
| CSC[C@@](C)(Br)[C@]1(F)C=NOC1=O | -28.8 ± 0.9 | 27.4 ± 0.9 |
| CS[C@@H]1OC(=O)[C@](F)(C=N)[C@@]1(C)Br | -55.4 ± 0.9 | 36.2 ± 2.2 |
| C=C(Br)[C@@H](SC)[C@@H]1NOC(=O)[C@H]1F | -14.4 ± 0.9 | 39.1 ± 0.9 |
| C=C(Br)[C@@H](SC)[C@@]1(O)ONC=C1F | +8.4 ± 0.9 | 47.6 ± 0.9 |
| CS[C@@H]1[C@H]2NOC(=C2F)O[C@@]1(C)Br | +54.6 ± 0.9 | 67.2 ± 0.9 |

Start: Fc1ccc(CSSCc2ccco2)cc1

| product | reaction energy (kcal/mol) | barrier (kcal/mol) |
|---|---|---|
| O=C/C=C\C=C/SSCc1ccc(F)cc1 | +16.8 ± 1.1 | 89.0 ± 1.1 |
| O=CC=C=CCSSCc1ccc(F)cc1 | +30.9 ± 1.1 | 95.0 ± 1.1 |

Start: C=C(C)C(=O)SC=N

| product | reaction energy (kcal/mol) | barrier (kcal/mol) |
|---|---|---|
| CC(=C=O)CNC=S | +4.3 ± 0.6 | 27.5 ± 0.6 |
| C=C(C)C(O)=S.[C-]#[NH+] | +25.4 ± 0.6 | 42.0 ± 0.6 |
| CC(C)=C=O.N=C=S | +12.8 ± 0.6 | 53.0 ± 0.6 |
| CC1=C(SC=N)OC1 | +33.4 ± 0.6 | 58.2 ± 0.6 |

Start: C=C1COC12CS2

| product | reaction energy (kcal/mol) | barrier (kcal/mol) |
|---|---|---|
| C1OC2=C1CSC2 | -0.1 ± 0.5 | 43.1 ± 2.1 |
| C=C1CSCC1=O | -40.9 ± 0.5 | 48.5 ± 2.1 |
| C=C1COCC1=S | -21.5 ± 0.5 | 55.5 ± 0.6 |
| C=C1COC(=S)C1 | -32.2 ± 0.5 | 64.8 ± 2.1 |
| CC1=C(C=S)OC1 | -2.1 ± 0.5 | 75.6 ± 2.1 |

Start: CSSCN(C)C

| product | reaction energy (kcal/mol) | barrier (kcal/mol) |
|---|---|---|
| C=S=S.CN(C)C | +33.6 ± 0.5 | 49.3 ± 0.5 |
| CS[N+](C)(C)C[S-] | +39.5 ± 0.5 | 57.5 ± 2.1 |
| C=S.CN(C)CS | +32.3 ± 0.5 | 71.4 ± 0.5 |
| CN(C)C=S.CS | +9.0 ± 0.5 | 71.9 ± 2.1 |
| C.C/N=C\SSC | +7.4 ± 0.5 | 87.4 ± 2.1 |
| CN(C)CSCS | +8.8 ± 0.5 | 89.0 ± 2.1 |